Easiest reactions found, calculated (gas phase, electronic energies; reactants and products apart; closed-shell steps only; from a machine-learned potential)

**COC(=O)NC(C(=O)O)c1ccc(C)cc1**
- COC1=NC(c2ccc(C)cc2)C(O)(O)O1: activation energy 2.24 ± 0.05 eV; reaction energy +1.05 ± 0.05 eV
- COC(=O)NCc1ccc(C)cc1.O=C=O: activation energy 3.32 ± 0.05 eV; reaction energy -0.25 ± 0.05 eV

**C=C1NCCN(S)C1C**
- CC1=[NH+]CCN([S-])C1C: activation energy 1.24 ± 0.03 eV; reaction energy +1.21 ± 0.03 eV
- CC1=NCCN(S)C1C: activation energy 2.62 ± 0.03 eV; reaction energy -0.29 ± 0.03 eV
- C=C1NCC=NC1C.S: activation energy 2.78 ± 0.09 eV; reaction energy +0.22 ± 0.03 eV
- C=C1NCCN=C1C.S: activation energy 2.79 ± 0.09 eV; reaction energy -0.06 ± 0.03 eV
- C=CN(S)C(C)C(C)=N: activation energy 3.17 ± 0.03 eV; reaction energy +0.29 ± 0.03 eV

**CN/C(C)=C\C#N**
- C/N=C(\C)C=C=N: activation energy 2.26 ± 0.02 eV; reaction energy +1.23 ± 0.02 eV

**CC1=CC1(N)F.O=C1[C@@H]2[C@H](F)N12**
- C[C@@]12[C@@H](OC3=N[C@@H](F)[C@H]31)[C@@]2(N)F: activation energy 0.52 ± 0.04 eV; reaction energy -2.04 ± 0.04 eV

**NC1CSCC(C[SiH3])=N1**
- C=C(C[SiH3])/N=C/N.C=S: activation energy 1.90 ± 0.03 eV; reaction energy +1.61 ± 0.03 eV
- C=C(C[SiH3])/N=C\N.C=S: activation energy 2.25 ± 0.03 eV; reaction energy +1.66 ± 0.03 eV
- N=CCSCC(=N)C[SiH3]: activation energy 2.42 ± 0.03 eV; reaction energy +0.61 ± 0.03 eV
- NC1CSC/C(=C/[SiH3])N1: activation energy 2.45 ± 0.03 eV; reaction energy +0.06 ± 0.03 eV
- N[C@@H]1CSC[C@H]2C[SiH2]N21: activation energy 2.79 ± 0.03 eV; reaction energy -0.61 ± 0.03 eV
- C=C(C[SiH3])NC(N)C=S: activation energy 2.93 ± 0.03 eV; reaction energy +0.94 ± 0.03 eV

**COC1(F)CN(P)CCS1**
- CO/C(F)=C/N(P)CCS: activation energy 2.99 ± 0.03 eV; reaction energy +1.06 ± 0.03 eV
- COC1(CF)SCCN1P: activation energy 3.13 ± 0.03 eV; reaction energy +0.25 ± 0.03 eV
- C=CSC(F)(CNP)OC: activation energy 3.41 ± 0.03 eV; reaction energy +0.69 ± 0.03 eV
- COC(=S)CN(P)CCF: activation energy 3.63 ± 0.03 eV; reaction energy +0.57 ± 0.03 eV
- CO[C@@H](F)[C@@H]1SCCN1P: activation energy 4.21 ± 0.03 eV; reaction energy +0.07 ± 0.03 eV
- COC(C)(F)SCCN=P: activation energy 4.21 ± 0.03 eV; reaction energy +0.64 ± 0.03 eV
- CCSC(F)(CN=P)OC: activation energy 4.48 ± 0.03 eV; reaction energy +0.82 ± 0.03 eV

**C=CC(=C)C.O=CC1=CC(=O)C=CC1=O**
- CC1=CC[C@@H]2C(=O)C=C(C=O)C(=O)[C@@H]2C1: activation energy 0.58 ± 0.03 eV; reaction energy -1.77 ± 0.03 eV
- CC1=CCOC2(C=CC(=O)C=C2C=O)C1: activation energy 1.05 ± 0.03 eV; reaction energy -0.84 ± 0.03 eV

**NC(C(=O)O)c1ccc(C(F)(F)F)cc1**
- NCc1ccc(C(F)(F)F)cc1.O=C=O: activation energy 3.36 ± 0.05 eV; reaction energy -0.22 ± 0.05 eV
- N/C(C(=O)O)=C1\C=CC(C(F)(F)F)=CC1: activation energy 3.57 ± 0.05 eV; reaction energy +0.94 ± 0.05 eV
- FC(F)(F)c1ccccc1.N=CC(=O)O: activation energy 4.67 ± 0.05 eV; reaction energy +0.94 ± 0.05 eV